Easiest reactions found, calculated (electronic energies, gas phase; reactants and products apart; closed-shell steps only; from a machine-learned potential)

reaction, barrier, reaction energy (kJ/mol)
CC[C@@](C)(C[C@@H](C)O)C1CC1>>C=CC[C@@](C)(CC)C[C@@H](C)O  307 ± 9  -25 ± 2
CC[C@@](C)(C[C@@H](C)O)C1CC1>>C.CCC(C)(CC=O)C1CC1  380 ± 2  44 ± 2
CC[C@@](C)(C[C@@H](C)O)C1CC1>>C1CC1.C=C(CC)CC(C)O  466 ± 2  82 ± 2
C=C(Cl)/C(=C\C)[SiH2]C(N)O>>C=C(Cl)/C(=C\C)[SiH2]C=O.N  161 ± 3  54 ± 3
C=C(Cl)/C(=C\C)[SiH2]C(N)O>>C=C/C([SiH2]C(N)O)=C(\C)Cl  179 ± 3  -7 ± 3
C=C(Cl)/C(=C\C)[SiH2]C(N)O>>C=C=C(C=C)[SiH2]C(N)O.Cl  197 ± 3  107 ± 3
C=C(Cl)/C(=C\C)[SiH2]C(N)O>>C=C(Cl)/C(=C\C)[SiH2]C=N.O  230 ± 3  49 ± 3
C=C(Cl)/C(=C\C)[SiH2]C(N)O>>C=C(Cl)[C@@H]1[SiH2][C@@H](N)O[C@H]1C  239 ± 3  -43 ± 3
C=C(Cl)/C(=C\C)[SiH2]C(N)O>>C/C=C1/[SiH2][C@@H](N)OC[C@H]1Cl  268 ± 3  -43 ± 3
C=C(Cl)/C(=C\C)[SiH2]C(N)O>>C=C(Cl)[C@@]1(CC)O[C@@H](N)[SiH2]1  306 ± 3  28 ± 3
CNC(=O)C(O)/C=C/S>>CN.O=C/C=C/S.[C-]#[O+]  240 ± 3  134 ± 3
CNC(=O)C(O)/C=C/S>>CN=C=O.O/C=C/CS  243 ± 3  81 ± 3
CNC(=O)C(O)/C=C/S>>CNC(=O)C(O)CC=S  257 ± 3  -2 ± 3
CNC(=O)C(O)/C=C/S>>CN=C=O.O/C=C\CS  267 ± 3  75 ± 3
CNC(=O)C(O)/C=C/S>>CN/C(O)=C(O)/C=C/S  277 ± 3  97 ± 3
CNC(=O)C(O)/C=C/S>>C=CS.CNC(=O)C=O  292 ± 3  81 ± 3
CNC(=O)C(O)/C=C/S>>CNC(=O)[C@@H]1O[C@@H]1CS  330 ± 3  48 ± 3
CNC(=O)C(O)/C=C/S>>CN=C=O.OC/C=C/S  383 ± 3  95 ± 3
CC1OC(O)=C1O>>C/C=C(\O)C(=O)O  81 ± 1  -216 ± 1
CC1OC(O)=C1O>>CC(O)C(O)=C=O  236 ± 1  -44 ± 1
CC1OC(O)=C1O>>CC1OC(=O)C1=O.[H][H]  273 ± 1  -28 ± 1
CC#CC(F)Cl.O=C(F)/C=C/F>>CC1=C([C@@H](F)Cl)[C@H](F)C=C(F)O1  118 ± 4  -150 ± 4
CC#CC(F)Cl.O=C(F)/C=C/F>>CC(=C=C(F)Cl)C(F)CC(=O)F  139 ± 4  -92 ± 4
CC#CC(F)Cl.O=C(F)/C=C/F>>C=C=C([C@@H](CF)C(=O)F)[C@H](F)Cl  152 ± 4  -95 ± 4
CC#CC(F)Cl.O=C(F)/C=C/F>>CC#C[C@@](F)(Cl)[C@H](F)/C=C(\O)F  251 ± 4  -16 ± 4
CBNN(C)C(N)OC>>CBNN(C)C=N.CO  181 ± 3  41 ± 3
CBNN(C)C(N)OC>>CBNN(C)C.NC=O  304 ± 3  -29 ± 3